Isomers, calculated energies in kcal/mol (gas phase, no zero-point energy; best shapes found; machine-learned potential)

| isomer | energy |
|---|---|
| N#CCC(=O)CCC(=O)c1cccs1 | 0.0 |
| N#C/C=C(/O)CCC(=O)c1cccs1 | 7.3 ± 1.0 |
| N#CCC1=CCC(O)(c2cccs2)O1 | 12.8 ± 1.0 |
| N=C1CC(=O)CC=C(c2cccs2)O1 | 13.3 ± 1.0 |
| N#CCC1=CCC(=O)[C@@H]2SC=C[C@H]2O1 | 29.0 ± 1.0 |
| C=C=CC(=S)C(=O)CCC(=O)CC#N | 50.5 ± 1.0 |
| N#CCC(=O)C/C=C(\[O-])C1C=CC=[S+]1 | 71.2 ± 2.2 |

---

| isomer | energy |
|---|---|
| C=C[C@@H]1C(=O)CC[C@]1(O)CF | 0.0 |
| C=CCC(=O)CCC(=O)CF | 4.7 ± 0.8 |
| C[C@@H]1CC(=O)[C@H]1CC(=O)CF | 5.8 ± 0.8 |
| O=C(CF)CCC1C=CCO1 | 10.8 ± 0.8 |
| C=CCC1(O)CC=C(CF)O1 | 11.3 ± 0.8 |
| C=C/C=C(\O)CCC(=O)CF | 11.8 ± 0.8 |

---

| isomer | energy |
|---|---|
| [SiH3]C1=C2SN=CCC12 | 0.0 |
| [SiH3]C1=CCC=NS[C]1 | 2.2 ± 0.6 |
| [NH+]#CCC1C([SiH3])=C1[S-] | 32.3 ± 0.6 |

---

| isomer | energy |
|---|---|
| C/C=C/C(=O)CCC=O | 0.0 |
| O=CCCC(=O)C1CC1 | 6.3 ± 0.4 |
| OC1CC=C(C2CC2)O1 | 13.6 ± 0.4 |
| OC1(C2CC2)CC=CO1 | 15.2 ± 0.4 |
| O=C(C/C=C\O)C1CC1 | 16.2 ± 0.4 |
| O=CC/C=C(\O)C1CC1 | 19.6 ± 0.4 |
| OC1CCC(=C2CC2)O1 | 27.2 ± 0.4 |

---

| isomer | energy |
|---|---|
| COC(C)(C=O)NCSC | 0.0 |
| CO[C@@]1(C)[C@H](O)N1CSC | 16.0 ± 0.7 |
| COC(C)(C=O)[NH+](C)C[S-] | 25.4 ± 0.7 |

---

| isomer | energy |
|---|---|
| O=C1CCC(C2CCC2)O1 | 0.0 |
| O=C1CCC(O)C12CCC2 | 9.1 ± 0.4 |
| CC/C=C/C(=O)CCC=O | 11.2 ± 0.4 |
| O=CCCC(=O)C1CCC1 | 17.0 ± 0.4 |
| OC1CC=C(C2CCC2)O1 | 22.5 ± 0.4 |
| OC1(C2CCC2)CC=CO1 | 23.4 ± 0.4 |
| OC1CCC(=C2CCC2)O1 | 23.9 ± 0.4 |
| C=CC/C=C(\O)CCC=O | 25.8 ± 0.4 |
| O=C(C/C=C/O)C1CCC1 | 28.0 ± 0.4 |
| O=CCCC(O)=C1CCC1 | 30.3 ± 0.4 |
| O=CC/C=C(/O)C1CCC1 | 30.5 ± 0.4 |

---

| isomer | energy |
|---|---|
| C[C@@H]1C[C@@](C)(NN)CS1 | 0.0 |
| C/C(CSC(C)C)=N\N | 4.5 ± 0.6 |
| C=CCC(C)(CS)NN | 21.8 ± 0.6 |

---

| isomer | energy |
|---|---|
| F/C(Cl)=C1\CCCC1=S | 0.0 |
| FC1=C(Cl)[C@@]2(S)C[C@H]2C1 | 10.8 ± 0.7 |
| CC1C/C(=C(\F)Cl)C1=S | 18.4 ± 0.6 |
| F[C@@H](Cl)[C@@]12C[C@@H]1CC2=S | 25.2 ± 0.6 |
| F/C(Cl)=C1\C[C@@H]2C[C@]12S | 35.4 ± 0.6 |
| C=CCC(S)=C=C(F)Cl | 39.9 ± 0.6 |

---

| isomer | energy |
|---|---|
| O=C(F)CCC(=O)S | 0.0 |
| O=C(F)CCC(O)=S | 4.4 ± 0.6 |
| O=C(F)C/C=C(\O)S | 17.9 ± 0.6 |
| OC1(F)CC=C(S)O1 | 19.5 ± 0.6 |
| OC1(S)CC=C(F)O1 | 32.0 ± 0.6 |

---

| isomer | energy |
|---|---|
| NC(=O)CCC(=O)S | 0.0 |
| NC(=O)CCC(O)=S | 3.7 ± 0.6 |
| N=C(O)CCC(=O)S | 12.8 ± 0.6 |
| NC(=O)C/C=C(/O)S | 17.9 ± 0.6 |
| N/C(O)=C/CC(=O)S | 20.7 ± 0.6 |
| NC1(O)CC=C(S)O1 | 27.4 ± 0.6 |
| NC1=CCC(O)(S)O1 | 29.3 ± 0.6 |